Isomers by computed energy, kcal/mol (electronic energies, gas phase; best shapes found; from a machine-learned potential, ±0.6 kcal/mol)

N#CP(Cl)CC=O < N#CP1OCC1Cl < N#CP(Cl)C1CO1 < N#COC/C=P/Cl < O=CCN=C=PCl < ClP=C=NC1CO1 < ClC1=NP1C1CO1
0, 17, 25, 26, 28, 47, 63

C[C@@H]1C[C@H](S)NC1(C)C < C=C(C)[C@H](C)C[C@@H](N)S < C=C(C)[C@H](C)C[C@@H]([NH3+])[S-]
0, 13, 33

CCN/C(C)=N/S < CCN(S)C(C)=N < CC/N=C(\C)NS
0, 3, 5

C=C(C(=O)Cl)C(C)(F)CO < C[C@]1(F)C[C@]1(CO)C(=O)Cl < C[C@]1(F)CC(=O)[C@@]1(Cl)CO < CC(F)(CCl)C(=C=O)CO < C=C(F)C/C(CO)=C(/O)Cl < C[C@]1(F)C[C@@]12CO[C@@]2(O)Cl
0, 6, 7, 10, 18, 27

CC(=C=O)C1=CCCSS1 < COC#CC1=CCCSS1 < C=C/C=C(/C#COC)SS < COC#CC(=S)CCC=S
0, 41, 56, 59

CCC(CC)C(C)C=O < CC[C@H]1CC[C@@H](OC)C1 < CCC(/C=C\OC)CC
0, 4, 19

CC1=CC(=O)C(=C=O)C(C)S1 < C/C=C1/C(=O)C(C(C)=S)=C1O < CC(=C=C=O)SC(C)C=C=O < CC1=C=C(O)C(=C=O)C(C)S1 < CC1=C2C(=O)[C@]2(C=O)[C@@H](C)S1 < C=C1S[C@H](C)[C@@]2(C=O)C(O)=C12
0, 15, 41, 47, 52, 63

B=NC(F)(CF)OC < B/N=C(/F)C(F)OC < B/N=C(\OC)C(F)F < B=N[C@H](F)[C@H](F)OC < BN1[C@H](F)[C@]1(F)OC
0, 5, 6, 7, 24

C=CC1=C(C)C=CC1O < C=CC1(O)CC=CC1=C < C=C1C=C[C@H]2CC[C@@]12O ≈ C=CC1(O)C=CC=C1C < C=C1C=C[C@H]2[C@H](C)[C@@]12O < C=C[C@]12CC=C[C@@]1(C)O2 < C=C[C@]12O[C@H]1C=C[C@@H]2C < C[C@]12C=C[C@@H]3[C@H](C1)[C@@]32O
0, 3, 4, 4, 8, 12, 17, 21

CC1=CC(=O)SC1C < CC(=C=C=O)C(C)S < CC1=C=C(O)SC1C
0, 47, 60